Calculated reaction energies (electronic energies, gas phase; relative to separate molecules; products apart, ions in contact; closed-shell steps only; from a machine-learned potential)

C[C@@H]1CC[C@H](N)[C@@H:1]([NH2:2])[O:3]1>>C[C@H](CC[C@H](N)[CH:1]=[NH:2])[OH:3]
broken C1-O3, N2-H4; formed O3-H4
energy change 0.65 ± 0.03 eV

C[C@@H]1C[CH2:1][C@H:2]([NH2:3])[C@@H](N)O1>>C[C@H](C[CH3:1])O[C@H](N)[CH:2]=[NH:3]
broken C1-C2, N3-H4; formed C1-H4
energy change 0.82 ± 0.03 eV

O[N:3](/C=[CH:4]\Br)[CH2:2][CH3:1]>>O/[N:3]=C\[CH2:4]Br.[CH2:1]=[CH2:2]
broken C1-H5, C2-N3; formed C4-H5
energy change 0.38 ± 0.02 eV

Br/C=C\[N:3]([CH2:2][CH3:1])[OH:4]>>Br/C=C\[N:3]([CH3:1])[CH2:2][OH:4]
broken C1-C2, N3-O4; formed C1-N3, C2-O4
energy change -1.27 ± 0.02 eV

ON(C[CH3:1])/[CH:2]=[CH:3]\Br>>ON1C[CH2:1][CH:2]1[CH2:3]Br
broken C1-H4; formed C1-C2, C3-H4
energy change -0.16 ± 0.02 eV

C[C+:1](CCl)C[C:3](C)(C)[CH3:2]>>C[C:1](CCl)(C[C+:3](C)C)[CH3:2]
broken C2-C3; formed C1-C2
energy change -0.25 ± 0.03 eV

CC(C)(C[C+:1](C[Cl:3])[CH3:2])[CH3:4]>>CC1(C)C[C:1]2(C[Cl+:3]2)[CH2:4]1.[CH4:2]
broken C1-C2, C4-H5; formed C1-Cl3, C1-C4, C2-H5
energy change 1.11 ± 0.03 eV

FP1C[CH:2]=C1[NH2:1].OSO[CH:4]=[CH2:3]>>OSO[C@H:4]([C@H:2]1CP(F)C1=[NH:1])[CH3:3]
broken N1-H5; formed C2-C4, H5-C3
energy change -1.10 ± 0.03 eV

FP1C[CH:2]=C1[NH2:1].OSO[CH:4]=[CH2:3]>>OSO[CH2:4][CH2:3][CH:2]1CP(F)C1=[NH:1]
broken N1-H5; formed C2-C3, H5-C4
energy change -0.96 ± 0.03 eV

FP1CC=C1[NH2:1].OSO[CH:3]=[CH2:2]>>OSO[CH:3]([NH:1]C1=CCP1F)[CH3:2]
broken N1-H4; formed N1-C3, H4-C2
energy change -1.18 ± 0.03 eV

CCC1[C:1](=[O:2])C([CH3:3])=[C:4]1C>>CC[C@@H]1[C@@:1]2([OH:2])C(=[CH2:3])[C@@:4]12C
broken C3-H5; formed C1-C4, O2-H5
energy change 2.08 ± 0.02 eV

CC1=[C:4](C)[CH:2]([CH2:1]C)[C:3]1=O>>CC(=[C:3]=O)[CH:4](C)/[CH:2]=[CH:1]/C
broken C1-H5, C2-C3; formed C4-H5
energy change 0.39 ± 0.02 eV

CC[CH:1]1C(C)=C(C)C1=[O:2]>>CC[C:1]1=C([OH:2])C(C)=C1C
broken C1-H3; formed O2-H3
energy change 2.14 ± 0.02 eV

N=C1CC[C:1](N)([NH2:2])[S:3]1>>N=C(CC[C:1](N)=[NH:2])[SH:3]
broken C1-S3, N2-H4; formed S3-H4
energy change 0.24 ± 0.02 eV

N=[C:1]1CC[C:2](N)([NH2:3])[S:4]1>>N=[C:1](CC[C:2](N)=[S:4])[NH2:3]
broken C1-S4, C2-N3; formed C1-N3
energy change -0.32 ± 0.02 eV

NC1(N)CC[C:2](=[NH:1])[S:3]1>>NC(N)(CC[C:2]#[N:1])[SH:3]
broken N1-H4, C2-S3; formed S3-H4
energy change 0.27 ± 0.02 eV